Computed reactions, easiest found (gas phase, no zero-point energy; reactants and products apart; ±0.7 kcal/mol)

Start: C[C@]1(C(=O)F)CCN[C@H]1N

| product | barrier (kcal/mol) | reaction energy (kcal/mol) | kind |
|---|---|---|---|
| C[C@]12CCN[C@H]1N[C@@]2(O)F | 51.5 | 14.9 |  |
| CC(C=N)(CCN)C(=O)F | 54.1 | 10.7 |  |
| C[C@]12CCN([C@H]1N)[C@@]2(O)F | 71.7 | 28.5 |  |
| C[C@]1(F)CCN[C@H]1N.[C-]#[O+] | 90.1 | 14.2 | loss of carbon monoxide |

Start: CCC(=S)CC.O=C(Cl)SCBr

| product | barrier (kcal/mol) | reaction energy (kcal/mol) | kind |
|---|---|---|---|
| C/C=C(\CC)SC(O)(Cl)SCBr | 31.8 | 5.1 | addition |
| CCC(=S)C(C)C(=O)SCBr.Cl | 64.2 | -4.9 |  |
| CCC(=S)CCC(=O)SCBr.Cl | 64.6 | -6.3 |  |

Start: C=C1CS[C@](S)([C@H](C)O)C1

| product | barrier (kcal/mol) | reaction energy (kcal/mol) | kind |
|---|---|---|---|
| C=C(CS)CC(=S)C(C)O | 38.8 | 13.7 |  |